Calculated relative energies of isomers, kcal/mol (electronic energies, gas phase; best shapes found; machine-learned potential)

isomer,energy
C=C(C=N)[SiH](C)C,0
C[SiH](C)/C=C/C=N,1 ± 1
C[SiH](C)C=C=CN,17 ± 1
C[Si](C)=C/C=C\N,21 ± 1

---

isomer,energy
C=N[C@@H](C(C)=O)[C@@H](O)S,0
CC(=O)C(C=S)N(C)O,36 ± 1
C=NOC(S)/C=C(/C)O,37 ± 1
C=NOC(S)/C=C(\C)O,39 ± 1
CC(=O)[C@H]1[C@H](S)ON1C,43 ± 1
CC(=O)C(C=[SH+])N(C)[O-],65 ± 2

---

isomer,energy
C=C(C=C(C)C)C(=O)CCC,0
C=C(C)CC(=C)C(=O)CCC,2 ± 1
C=C1CC(C)CO/C1=C/CC,5 ± 1
C=C(C)[C@H]1C[C@@H]1C(=O)CCC,5 ± 1
C=C1COC(CCC)C(=C)C1,10 ± 1
CCCC1=C2CCC(C)(C2)O1,40 ± 1

---

isomer,energy
CSc1ccc([Si](C)(C)C)cc1,0
CSC1=C=CC([Si](C)(C)C)=CC1,68 ± 1
CSC1=CC=C=CC1[Si](C)(C)C,70 ± 1